Loss of hydrogen cyanide: 10 computed examples (gas phase, no zero-point energy; products apart; closed-shell steps only)

barrier, reaction energy in kcal/mol
C=NC(Br)/C(F)=N/OC | C#N.CON/C(F)=C/Br | 58.3 ± 0.6 | 18.3 ± 0.6
CCC(C)CNC=N | C#N.CCC(C)CN | 66.7 ± 0.6 | 17.5 ± 0.6
C/C(O)=C(C)/C(C=N)=C(/C)Cl | C#N.C/C(Cl)=C/C(C)=C(/C)O | 99.2 ± 0.8 | 10.1 ± 0.8
C/C(=C/P)N(N)C=N | C#N.C/C(CP)=N\N | 40.3 ± 0.6 | 2.4 ± 0.6
C#CN(CCN=C=C)N=C | C#N.C=C=NCCN=C=C | 31.9 ± 0.7 | -27.0 ± 0.7
C=C([C@@H](C)[C@@H](C)C=N)[C@@H](C)[SiH3] | C#N.C=C([C@@H](C)[SiH3])[C@@H](C)CC | 105.8 ± 2.1 | 8.8 ± 0.8
C/N=C(\C#N)CS | C#N.C/N=C1/CS1 | 54.1 ± 0.5 | 28.8 ± 0.5
C/N=C(/C)C#N | C#N.C=C=NC | 63.2 ± 0.4 | 36.5 ± 0.4
C=NC(F)(/N=C\C)ON | C#N.CC/N=C(\F)ON | 45.3 ± 0.6 | 0.8 ± 0.6
C=NCC(=O)C(C)O | C#N.C=C(O)C(C)O | 53.5 ± 0.6 | 12.1 ± 0.6